Calculated relative energies of isomers, kJ/mol (gas phase, no zero-point energy; best shapes found)

| isomer | energy |
|---|---|
| B/C(=C/C)O/C(C)=C\C | 0 |
| B/C(=C\C)O/C(C)=C\C | 12 ± 3 |
| B[C@@]1(C=C)O[C@]1(C)CC | 45 ± 3 |

| isomer | energy |
|---|---|
| CC/C(=N/O)C(=N)OC | 0 |
| CCC(=N)/C(=N/O)OC | 35 ± 3 |
| CCC1=NC1(NO)OC | 161 ± 3 |
| CC[C@@]12N[C@]1(OC)NO2 | 199 ± 3 |
| CC[C]/N=C(\NO)OC | 243 ± 3 |
| CCC1=[NH+]C1(N[O-])OC | 318 ± 9 |